Isomers by computed energy, kcal/mol (electronic energies, gas phase; best shapes found; machine-learned potential)

isomer,energy
O=C(Cl)CC=C=C=S,0
O=C(Cl)C(S)=C1C=C1,17 ± 1
O=C(Cl)C(=S)C1=CC1,22 ± 1
[S-]C1=C2CC2[O+]=C1Cl,50 ± 2

isomer,energy
CC(=O)C1(F)C/C1=N\N,0
C=C(O)C1(F)C/C1=N\N,13 ± 1
C=C(N=[NH2+])/C(F)=C(/C)[O-],25 ± 2